Dissociation: 6 computed examples (gas phase, electronic energies; products in contact; closed-shell steps only)

(reaction energy, barrier; kJ/mol)
NN([SiH3])SC(N)(Cl)SS | NN([SiH3])SC(=[NH2+])SS.[Cl-] | 48 ± 3 | 51 ± 3
CC[C@@]1(Br)C[C@H](C)N1 | CCC1=[NH+]C(C)C1.[Br-] | 23 ± 3 | 54 ± 3
CC(N)(Br)C(Cl)=C=O | C/C(N)=C(/Cl)C#[O+].[Br-] | 11 ± 3 | 55 ± 3
S=NOP1CN2CC21 | N#[S+].[O-]P1CN2CC21 | 2 ± 9 | 61 ± 9
NNS/C=C/F | F/C=C/[S-].N=[NH2+] | 158 ± 9 | 173 ± 9
CCN(CO)N(CCl)SC | CC/[N+](CO)=N/CCl.C[S-] | 110 ± 3 | 177 ± 3